Calculated relative energies of isomers, kcal/mol (gas phase, no zero-point energy; best shapes found; from a machine-learned potential)

COC(C)(C)[N+](=O)/C=C/CN  0.0
CC(C)(C)O[N+](=O)/C=C/CN  12.6 ± 0.8
CC(C)CO[N+](=O)/C=C/CN  20.4 ± 0.8

O=C1SC=C2C=CC12  0.0
O=C1C=CC=C=CS1  3.4 ± 0.6
O=C=C1C=C/C1=C/S  17.0 ± 0.6
O=C=C1C=CC1C=S  17.1 ± 0.6
O=C1[C@@H]2C(C=S)=C[C@H]12  32.1 ± 0.6
O=CC1=C(C=S)C=C1  35.6 ± 2.1

CN1C=C2ON=C2CO1  0.0
CN1C=C=C(N=O)CO1  20.2 ± 0.6
CN1C=C2/C(=N/O)C2O1  32.0 ± 0.6

C=C1CO/C(=N\C)C1  0.0
C=N/C=C\C(=C)CO  16.1 ± 0.6
C=C(C=C=NC)CO  23.5 ± 0.6
CN=C=CC1(C)CO1  34.3 ± 0.6

C/N=[NH+]/C(C)=C/[O-]  0.0
C=NN/C(C)=C/O  0.9 ± 0.5
C/N=[NH+]\C(C)=C\[O-]  4.5 ± 0.5
CN1NC1(C)C=O  4.6 ± 0.5

CC#CC[SiH](O)CC  0.0
CC[SiH2]C=C=C(C)O  42.5 ± 0.6
CC#CC(O)[SiH2]CC  50.1 ± 0.6
C/C=C1/OC1[SiH2]CC  55.2 ± 0.6